Calculated reactions, lowest barriers found (gas phase, no zero-point energy; products apart; closed-shell steps only)

C=N/C(C)=C/CNCS

| product | barrier (kJ/mol) | reaction energy (kJ/mol) | kind |
|---|---|---|---|
| C=N/C(C)=C/C[NH2+]C[S-] | 129 ± 3 | +86 ± 3 | [1,3] hydrogen shift |
| C=NC/C=C(\C)N=C.S | 179 ± 3 | +77 ± 3 | loss of hydrogen sulfide |
| C=CC(=C)N=C.NCS | 218 ± 3 | +70 ± 3 |  |
| C=N[C@H](C)[C@H]1CNCS1 | 236 ± 3 | -73 ± 3 |  |
| C/N=C(/C)C1CN1CS | 310 ± 3 | +40 ± 3 |  |
| C=N[C@H](C)[C@H]1CN1CS | 350 ± 3 | +48 ± 3 |  |

CCC(=O)CC(Cl)CO

| product | barrier (kJ/mol) | reaction energy (kJ/mol) | kind |
|---|---|---|---|
| CC[C@]1(O)C[C@H](Cl)CO1 | 163 ± 3 | -10 ± 3 |  |
| CCC(=O)C/C=C\O.Cl | 241 ± 3 | +59 ± 3 | loss of hydrogen chloride |
| CCC(=O)/C=C\CO.Cl | 255 ± 3 | +85 ± 3 | loss of hydrogen chloride |
| CC/C(O)=C/C(Cl)CO | 284 ± 3 | +44 ± 3 | [1,3] hydrogen shift |
| C/C=C(\O)CC(Cl)CO | 317 ± 3 | +46 ± 3 | [1,3] hydrogen shift |
| CCC(=O)C(Cl)CCO | 319 ± 3 | +17 ± 3 |  |
| C=C(Cl)CC(=O)CC.O | 320 ± 3 | +62 ± 3 | loss of water |
| CC.O=C1CC(Cl)CO1 | 332 ± 3 | +3 ± 3 | loss of ethane |
| C=O.CCC(=O)CCCl | 422 ± 3 | +94 ± 3 | loss of formaldehyde |
| CCOCC(Cl)CC=O | 478 ± 9 | +72 ± 3 |  |

CC1([SiH3])CNC[SiH2]1

| product | barrier (kJ/mol) | reaction energy (kJ/mol) | kind |
|---|---|---|---|
| CC(=[SiH2])CNC[SiH3] | 246 ± 2 | +173 ± 2 |  |
| C=NC[SiH2]C(C)[SiH3] | 285 ± 2 | +36 ± 2 |  |
| CC1=[SiH]CNC1.[SiH4] | 289 ± 2 | +224 ± 2 |  |
| C[SiH2]C(C)([SiH3])C=N | 332 ± 9 | -17 ± 2 |  |